Partners for CC(C)C#N: lowest computed barriers found (electronic energies, gas phase; reactants and products apart; closed-shell steps only)

| partner | products | barrier (kcal/mol) | reaction energy (kcal/mol) |
|---|---|---|---|
| formaldehyde oxide | CC(C)C1=NCOO1 | -3.4 ± 0.6 | -55.8 ± 0.6 |
| dimethylborane | CB(C)/N=C\C(C)C | 9.0 ± 0.6 | -35.3 ± 0.6 |
| nitrone | CC(C)C1=NCN(C)O1 | 14.8 ± 0.6 | -23.3 ± 0.6 |
| hydroxyborane | CC(C)/C=N/BO | 21.9 ± 0.5 | -28.3 ± 0.5 |
| isoprene | CC1=CCN=C(C(C)C)C1 | 31.4 ± 0.7 | -21.0 ± 0.7 |
| hydrogen chloride | CC(C)C(=N)Cl | 33.1 ± 0.4 | -3.9 ± 0.4 |
| furan | CC(C)C1=N[C@H]2C=C[C@@H]1O2 | 34.6 ± 0.7 | 15.4 ± 0.7 |
| pyrrole | CC(C)C1=N[C@H]2C=C[C@@H]1N2 | 38.4 ± 0.7 | 23.5 ± 0.7 |
| hydrogen fluoride | CC(C)C(=N)F | 44.7 ± 0.4 | -3.7 ± 0.4 |
| dimethylamine | CC(C)=C=N.CNC | 45.0 ± 0.6 | 26.8 ± 0.6 |
| 1-methoxybutadiene | CO/C=C/C(C)N=C=C(C)C | 45.1 ± 0.8 | 9.8 ± 0.8 |
| hydrogen cyanide | CC(C)=C=NC=N | 45.6 ± 0.5 | 18.3 ± 0.5 |
| silane | CC(C)/C=N/[SiH3] | 50.8 ± 0.4 | -19.1 ± 0.4 |
| ethanol | CCOC(=N)C(C)C | 52.3 ± 0.6 | -11.9 ± 0.6 |
| hydrazine | CC(C)C(=N)NN | 53.1 ± 0.5 | -14.9 ± 0.5 |
| 2-methoxybutadiene | C=C[C@](C)(C[C@@H](C)C#N)OC | 86.1 ± 2.2 | -14.6 ± 0.8 |